Computed reactions, easiest found (gas phase, no zero-point energy; reactants and products apart; closed-shell steps only; machine-learned potential)

{"reactant": "CC1=C(Cl)C1Cl.CC1P/C1=N\\O", "reactions_kcal_mol": [{"product": "C[C@H]1P/C1=N\\O[C@]1(C)[C@@H](Cl)[C@H]1Cl", "barrier": 44.6, "reaction_energy": -32.8, "error": 0.8, "type": "addition"}]}

* * *

{"reactant": "C=C(C)C(C)(N)C(=C)N", "reactions_kcal_mol": [{"product": "C=C1C[C@](C)(N)[C@]1(C)N", "barrier": 57.1, "reaction_energy": 5.0, "error": 0.7}, {"product": "C[C@H]1CCC(=N)[C@@]1(C)N", "barrier": 70.6, "reaction_energy": -20.4, "error": 2.1}, {"product": "C=C1CC[C@H](N)[C@]1(C)N", "barrier": 75.5, "reaction_energy": -12.0, "error": 2.1}, {"product": "C#CN.CC(C)=C(C)N", "barrier": 78.5, "reaction_energy": 40.2, "error": 0.6}]}